Isomers, calculated energies in kcal/mol (gas phase, no zero-point energy; best shapes found; ±0.7 kcal/mol)

isomer,energy
CNC1(C)CCCC1=N,0.0
CN1[C@]2(C)CCC[C@]12N,14.0
CCCC1(C)C(=N)N1C,31.5

isomer,energy
CC(=N)C1(CO)CCCC=N1,0.0
C=CC/C=N\C(CO)=C(\C)N,28.1
CC(=N)C1(CO)CCC[C]N1,37.0

isomer,energy
N/C=C(O)\C=N\C(O)F,0.0
N=C/C(O)=C\NC(O)F,1.6
N=C[C@@H](O)/C=N/[C@@H](O)F,5.2
N[C@H]1[C@@H](O)[C@@H]1/N=C(/O)F,12.6
N=C[C@H]1O[C@@H]1N[C@@H](O)F,17.9

isomer,energy
CC(=O)OC(=O)CN(C)C,0.0
C/N=C(\COC(C)=O)OC,10.0
C=NC(C)(OC)OC(C)=O,14.3
COC1(OC(C)=O)CN1C,32.8
CO[C@@]12CN1C[C@](C)(O)O2,35.3
C=C(O)OC1(OC)CN1C,57.5